Calculated reactions, lowest barriers found (gas phase, no zero-point energy; relative to separate molecules; products apart, ions in contact; closed-shell steps only; machine-learned potential)

product, reaction energy, barrier (kcal/mol)

Reactions of C/N=N/CN.N=C1CCNN1
C=NN(CN)C1(N)CCNN1	-9.1 ± 0.8	31.3 ± 0.8  (addition)
CN(/N=C/N)C1(N)CCNN1	-18.6 ± 0.8	34.0 ± 0.8  (addition)

Reactions of C=NC1(OOCl)OCN1N
C=NC(=O)OCN=[NH2+].[O-]Cl	-22.6 ± 2.1	20.2 ± 2.1
C/N=C(\OCN=N)OOCl	-4.0 ± 0.7	35.6 ± 0.7
C=N/C(=N/N)OOCl.C=O	9.4 ± 0.7	41.8 ± 0.7  (retro-[2+2] cycloaddition)
ClOOC12NCNN1CO2	-11.3 ± 0.7	54.4 ± 0.7

Reactions of C=C(C=O)C(N)CC=N
C=C1[C@@H](N)C=CN[C@@H]1O	-5.0 ± 0.6	36.0 ± 0.6
N[C@@H]1CC(=C=O)[C@@H](N)C1	-8.0 ± 0.6	56.9 ± 0.6
C[C@@]1(C=O)N=CC[C@H]1N	-14.7 ± 0.6	57.7 ± 0.7
C[C@@]1(C=O)NC=C[C@H]1N	-10.3 ± 0.6	61.7 ± 0.6
C=C(C=N)C=O.CC=N	17.6 ± 0.6	104.3 ± 0.6

Reactions of C/C=C/N(C)P.COC(N)(O)S
CC[C@@H](O[C@](N)(S)OC)N(C)P	-14.1 ± 0.8	32.3 ± 0.9  (addition)
COC(N)(O)SC(C)[CH-][NH+](C)P	40.4 ± 0.8	43.1 ± 0.8  (addition)
CO[C@@](N)(O)S[C@H](C)CN(C)P	-15.2 ± 0.8	55.3 ± 0.8  (addition)

Reactions of C/C=C(/C)C(F)(C=O)CC
C=C[C@@]1(C)[C@@H](O)[C@@]1(F)CC	17.7 ± 0.7	41.9 ± 0.7
C=C[C@@]1(C)[C@@H](O)[C@]1(F)CC	20.6 ± 0.7	41.9 ± 0.7
C/C=C(C)\C(C=O)=C/C.F	4.9 ± 0.7	60.6 ± 0.7  (loss of hydrogen fluoride)
C=C1[C@@H](C)[C@H](O)[C@]1(F)CC	8.2 ± 0.7	61.9 ± 0.7
C=C/C(C)=C(\F)CC.C=O	25.4 ± 0.7	63.3 ± 0.7  (loss of formaldehyde)
C=C/C(C)=C(/F)CC.C=O	25.1 ± 0.7	64.8 ± 0.7  (loss of formaldehyde)
C=C=CC.CC/C(F)=C\O	46.9 ± 0.7	72.0 ± 0.7
C/C=C(/C)C(=C=O)CC.F	9.4 ± 0.7	76.0 ± 0.7  (loss of hydrogen fluoride)

Reactions of CO[C@]1(C)[C@@H]2NO[C@H]1C2=O
CO/C(C)=C\NOC=C=O	10.2 ± 0.7	26.5 ± 0.7
CO/C(C)=C\ONC=C=O	7.9 ± 0.7	28.1 ± 0.7
COC(C)(C=N)C(=O)C=O	-48.1 ± 0.7	29.8 ± 0.8
CO.Cc1concc1=O	-29.1 ± 0.7	52.3 ± 0.7  (loss of methanol)
CO[C@]1(C)C=NO[C@H]1C=O	-28.7 ± 0.7	63.0 ± 0.7

Reactions of NNC(N)=C=C/N=C\F
N=C(/C=C\N=C/F)NN	-29.7 ± 0.6	31.8 ± 0.6  ([1,3] hydrogen shift)
N/N=C(N)/C=C/N=C\F	-34.9 ± 0.6	36.0 ± 0.6  ([1,3] hydrogen shift)
[NH-]C(=C=C/N=C\F)[NH2+]N	31.5 ± 0.6	50.2 ± 0.6  ([1,3] hydrogen shift)

Reactions of C[C@@]1(S)CO[C@@H]2N[C@@H]21
CC1(S)CN=COC1	-23.5 ± 0.6	59.8 ± 0.6
C[C@@](S)(CO)[C@@H]1C=N1	16.4 ± 0.6	61.5 ± 0.6
CC1(S)C=NCOC1	-15.7 ± 0.6	67.1 ± 0.6